Calculated reactions and barriers (gas phase, electronic energies; products apart; closed-shell steps only)

C[C@H:3]1CC(=O)[C@H:2]1[BH2:1] → C[CH2:3]CC(=O)[CH:2]=[BH:1] (rearrangement): broken B1–H4, C2–C3; formed C3–H4; Ea = 124 ± 2 kJ/mol, ΔE +26 ± 2 kJ/mol

B[C@@H:1]1[C:2](=O)[CH2:3][C@@H:4]1C → B/[CH:1]=[CH:4]\C.O=[C:2]=[CH2:3] (retro-[2+2] cycloaddition): broken C1–C2, C3–C4; Ea = 191 ± 2 kJ/mol, ΔE +90 ± 2 kJ/mol

C1C(=[O:3])[C@@H:2]([BH2:1])[C@H:4]1[CH3:5] → C(C1=[CH:2][BH2-:1][OH+:3]1)[CH:4]=[CH2:5] (rearrangement): broken C2–C4, C5–H6; formed B1–O3, O3–H6; Ea = 206 ± 2 kJ/mol, ΔE +57 ± 2 kJ/mol

B[C@@H:1]1C(=[O:2])C[C@@H]1C → B[C:1]1=C([OH:2])CC1C ([1,3] hydrogen shift): broken C1–H3; formed O2–H3; Ea = 253 ± 2 kJ/mol, ΔE +9 ± 2 kJ/mol

B[C@H:1]1[C@@H](C)[CH2:3][C:2]1=O → B[CH2:1]C(C)[CH:3]=[C:2]=O (rearrangement): broken C1–C2, C3–H4; formed C1–H4; Ea = 302 ± 2 kJ/mol, ΔE +16 ± 2 kJ/mol

* * *

C=[C:1]=N[CH:2](F)[F:3] → C=[C:1](/N=[CH:2]/F)[F:3] ([1,3] shift of a group): broken C2–F3; formed C1–F3; Ea = 232 ± 2 kJ/mol, ΔE -32 ± 2 kJ/mol

F[CH:2](F)N=C=[CH2:1] → F[C-:2](F)[N+]#C[CH3:1] ([1,4] hydrogen shift): broken C2–H3; formed C1–H3; Ea = 261 ± 2 kJ/mol, ΔE +153 ± 2 kJ/mol

F[CH:2](N=C=[CH2:1])[F:3] → F/[CH:2]=N/C#[CH:1].[FH:3] (loss of hydrogen fluoride): broken C1–H4, C2–F3; formed F3–H4; Ea = 290 ± 2 kJ/mol, ΔE +112 ± 2 kJ/mol

F[CH:2](N=C=[CH2:1])[F:3] → F/[CH:2]=N\C#[CH:1].[FH:3] (loss of hydrogen fluoride): broken C1–H4, C2–F3; formed F3–H4; Ea = 296 ± 2 kJ/mol, ΔE +110 ± 2 kJ/mol

C=[C:1]=N[CH:2](F)F → C=[CH:1]N=[C:2](F)F ([1,3] hydrogen shift): broken C2–H3; formed C1–H3; Ea = 331 ± 2 kJ/mol, ΔE -36 ± 2 kJ/mol

FC(F)[N:2]=C=[CH2:1] → FC(F)[NH:2]C#[CH:1] (rearrangement): broken C1–H3; formed N2–H3; Ea = 364 ± 2 kJ/mol, ΔE +51 ± 2 kJ/mol

* * *

O=C1C=C[C:1]([O-])([NH2:3])[CH:2]=C1OC(F)(F)F → O=[C:1]1C=CC([O-])=C(OC(F)(F)F)[CH:2]1[NH2:3] ([1,2] shift of a group): broken C1–N3; formed C2–N3; Ea = 67 ± 4 kJ/mol, ΔE -42 ± 4 kJ/mol

O=C1C=[CH:1][C:2]([O-])([NH2:3])C=C1OC(F)(F)F → O=[C:2]1C=C(OC(F)(F)F)C([O-])=C[CH:1]1[NH2:3] ([1,2] shift of a group): broken C2–N3; formed C1–N3; Ea = 72 ± 4 kJ/mol, ΔE -40 ± 4 kJ/mol

* * *

OCO[CH:1]1C=C[CH2:2]1 → OCO/[CH:1]=C/C=[CH2:2] (ring opening): broken C1–C2; Ea = 119 ± 1 kJ/mol, ΔE -54 ± 1 kJ/mol

O[CH2:1][O:2][CH:3]1C=[CH:4]C1 → C1=[CH:3]C[CH2:4]1.O[CH:1]=[O:2] (loss of formic acid): broken C1–H5, O2–C3; formed C4–H5; Ea = 192 ± 1 kJ/mol, ΔE -38 ± 1 kJ/mol

C1=CC([O:3][CH2:2][OH:1])C1 → C1=CC([OH:3])C1.[O:1]=[CH2:2] (loss of formaldehyde): broken O1–H4, C2–O3; formed O3–H4; Ea = 202 ± 1 kJ/mol, ΔE +70 ± 1 kJ/mol

C(OC1C[CH:3]=[CH:2]1)[OH:1] → C1O[C@H]2C[CH2:3][C@H:2]2[O:1]1 (rearrangement): broken O1–H4; formed O1–C2, C3–H4; Ea = 249 ± 1 kJ/mol, ΔE -60 ± 1 kJ/mol

C(OC1C[CH:3]=[CH:2]1)[OH:1] → C1O[C@H]2C[C@@H:3]([O:1]1)[CH2:2]2 (rearrangement): broken O1–H4; formed O1–C3, C2–H4; Ea = 288 ± 1 kJ/mol, ΔE -27 ± 1 kJ/mol